Reactions found by calculation (electronic energies, gas phase; products apart; closed-shell steps only)

C=C1CC2=C(Br)[C:1]1(S)[CH2:2][CH2:3][S:4]2>>C=C1CC(=[S:4])C(Br)=[C:1]1S.[CH2:2]=[CH2:3]
broken C1–C2, C3–S4
barrier 20.0 ± 0.8 kcal/mol, ΔE = -14.9 ± 0.8 kcal/mol

C[CH:1]1[CH2:2][CH2:3]C(N)=C(F)[CH2:4]1>>C[CH:1]=[CH2:2].NC(C(F)=[CH2:4])=[CH2:3]
broken C1–C4, C2–C3
barrier 70.2 ± 0.7 kcal/mol, ΔE = 45.3 ± 0.6 kcal/mol

CC1[CH2:1][CH2:2]C(N)=C(F)[CH2:3]1>>CC([CH3:1])/[CH:3]=C(/F)C(N)=[CH2:2]
broken C1–C2, C3–H4; formed C1–H4
barrier 100.8 ± 2.1 kcal/mol, ΔE = 22.6 ± 0.6 kcal/mol

C#C[C:1](N(C)C)([NH2:2])[Cl:3]>>C#C[C:1](N(C)C)=[NH:2].[ClH:3]
broken C1–Cl3, N2–H4; formed Cl3–H4
barrier 7.2 ± 0.6 kcal/mol, ΔE = 4.8 ± 0.6 kcal/mol

C#[C:1][C:2](Cl)(N(C)C)[NH2:3]>>C#[CH:1].CN(C)[C:2](Cl)=[NH:3]
broken C1–C2, N3–H4; formed C1–H4
barrier 56.8 ± 0.7 kcal/mol, ΔE = 12.1 ± 0.6 kcal/mol

C/[C:3](C#CBr)=[C:2](\F)[CH3:1]>>C[C@@:3]1(C#CBr)[CH2:1][C@H:2]1F
broken C1–H4; formed C1–C3, C2–H4
barrier 77.8 ± 2.1 kcal/mol, ΔE = 16.3 ± 0.6 kcal/mol